Computed reactions, easiest found (gas phase, electronic energies; relative to separate molecules; products apart, ions in contact)

CC(=N)/C(=N/O)[C@@H]1C[C@@H]1N
* CC(=N)/C(=C\C(C)N)N=O, ΔE = +41 ± 3 kJ/mol, barrier 204 ± 3 kJ/mol
* CC(=N)/C(=C\CC=N)NO, ΔE = +23 ± 3 kJ/mol, barrier 220 ± 3 kJ/mol
* CC(=N)/C(=N/O)C(C)C=N, ΔE = -46 ± 3 kJ/mol, barrier 356 ± 3 kJ/mol

---

CN[C@@H](C)[C@@H](F)C(=O)Cl
* C/C=N/C.O/C(Cl)=C\F, ΔE = +155 ± 3 kJ/mol, barrier 168 ± 3 kJ/mol
* C/C=N/C.O/C(Cl)=C/F, ΔE = +163 ± 3 kJ/mol, barrier 171 ± 3 kJ/mol
* C[C@H]1[C@@H](F)[C@](O)(Cl)N1C, ΔE = +43 ± 3 kJ/mol, barrier 194 ± 3 kJ/mol
* CN/C(C)=C/C(=O)Cl.F, ΔE = -29 ± 3 kJ/mol, barrier 282 ± 3 kJ/mol
* CNC(C)/C(F)=C(\O)Cl, ΔE = +66 ± 3 kJ/mol, barrier 335 ± 3 kJ/mol

---

O=NC#COC1CO1
* O=NC1=[C-][O+]=CCO1, ΔE = +63 ± 2 kJ/mol, barrier 142 ± 2 kJ/mol
* [O-][N+]#C[C@@]12OC[C@@H]1O2, ΔE = -116 ± 2 kJ/mol, barrier 219 ± 2 kJ/mol
* O=CC[C]N=O.[C-]#[O+], ΔE = -307 ± 2 kJ/mol, barrier 244 ± 9 kJ/mol
* CC(=O)OC#CN=O, ΔE = -166 ± 2 kJ/mol, barrier 248 ± 9 kJ/mol

---

CC(C)C(C)[NH3+]
* CC=C(C)C.[NH4+], ΔE = +67 ± 2 kJ/mol, barrier 189 ± 2 kJ/mol
* C.C[CH+]C(C)N, ΔE = +269 ± 2 kJ/mol, barrier 271 ± 2 kJ/mol
* CC=[NH2+].CCC, ΔE = +89 ± 2 kJ/mol, barrier 308 ± 2 kJ/mol
* C.CC(C)C=[NH2+], ΔE = +62 ± 2 kJ/mol, barrier 320 ± 2 kJ/mol
* CC(=[NH2+])C(C)C.[H][H], ΔE = +92 ± 2 kJ/mol, barrier 322 ± 2 kJ/mol

---

C=C(C)CCl.P
* CC(C)(P)CCl, ΔE = -105 ± 2 kJ/mol, barrier 185 ± 2 kJ/mol
* CC(CP)CCl, ΔE = -99 ± 2 kJ/mol, barrier 204 ± 2 kJ/mol
* C=C(C)C.PCl, ΔE = -63 ± 2 kJ/mol, barrier 274 ± 2 kJ/mol
* C=C(C)CP.Cl, ΔE = -29 ± 2 kJ/mol, barrier 294 ± 9 kJ/mol

---

C/C=C(\C)C(C)(CC)CN
* C=N.CC/C(C)=C(\C)CC, ΔE = +92 ± 3 kJ/mol, barrier 206 ± 3 kJ/mol
* C=N.CC/C(C)=C(/C)CC, ΔE = +92 ± 3 kJ/mol, barrier 214 ± 3 kJ/mol

---

CC([NH3+])c1ccccc1
* CC=[NH2+].c1ccccc1, ΔE = +61 ± 3 kJ/mol, barrier 218 ± 3 kJ/mol
* CC(N)C1=CCC=C[CH+]1, ΔE = +165 ± 3 kJ/mol, barrier 319 ± 3 kJ/mol

---

O=C=C1[C@@H]2C=C[C@@H](O)[C@]12S
* O=C=C[C@@H]1C=C[C@@H](O)C1=S, ΔE = -76 ± 3 kJ/mol, barrier 143 ± 3 kJ/mol
* O=C=C1C=CCC(O)C1=S, ΔE = -151 ± 3 kJ/mol, barrier 165 ± 9 kJ/mol
* O=C=C=C(S)/C=C\C=C\O, ΔE = -6 ± 3 kJ/mol, barrier 173 ± 9 kJ/mol
* O=C=CC1(S)C=CC=C1O, ΔE = -85 ± 3 kJ/mol, barrier 222 ± 3 kJ/mol
* O=C=C1CC=CC(O)C1=S, ΔE = -130 ± 3 kJ/mol, barrier 234 ± 3 kJ/mol